Calculated reactions, lowest barriers found (electronic energies, gas phase; reactants and products apart; ±0.6 kcal/mol)

Reactant: C=CN(C)C.OO
Product: CC(OO)N(C)C
Barrier: 26.9 kcal/mol
Reaction energy: -19.9 kcal/mol

Reactant: C=CN(C)C.OO
Product: C=C[N+](C)(C)[O-].O
Barrier: 32.2 kcal/mol
Reaction energy: -14.2 kcal/mol

* * *

Reactant: CN(C)/C=C\C#N.S
Product: CN(C)C(S)CC#N
Barrier: 28.7 kcal/mol
Reaction energy: -13.1 kcal/mol

Reactant: CN(C)/C=C\C#N.S
Product: CNC.N#C/C=C\S
Barrier: 33.4 kcal/mol
Reaction energy: 5.8 kcal/mol

Reactant: CN(C)/C=C\C#N.S
Product: CN(C)C(S)C=C=N
Barrier: 38.7 kcal/mol
Reaction energy: 13.3 kcal/mol

* * *

Reactant: CN(C)/C=C/C(C)(C)C.S
Product: CN(C)C(S)CC(C)(C)C
Barrier: 20.2 kcal/mol
Reaction energy: -16.5 kcal/mol

Reactant: CN(C)/C=C/C(C)(C)C.S
Product: CN(C)CC(S)C(C)(C)C
Barrier: 49.7 kcal/mol
Reaction energy: -15.8 kcal/mol

Reactant: CN(C)/C=C/C(C)(C)C.S
Product: CN/C=C/C(C)(C)C.CS
Barrier: 67.1 kcal/mol
Reaction energy: -1.6 kcal/mol

* * *

Reactant: CN(C)/C=C/CC#N.S
Product: CN(C)C(S)CCC#N
Barrier: 22.4 kcal/mol
Reaction energy: -18.1 kcal/mol

Reactant: CN(C)/C=C/CC#N.S
Product: CN(C)/C=C/CC(=N)S
Barrier: 48.3 kcal/mol
Reaction energy: -6.4 kcal/mol

Reactant: CN(C)/C=C/CC#N.S
Product: CN(C)/C=C/C[C]NS
Barrier: 56.4 kcal/mol
Reaction energy: 47.4 kcal/mol